Easiest reactions found, calculated (electronic energies, gas phase; products apart)

{"reactant": "FC(F)(F)c1ccc(/C=C/P)cc1", "reactions_kcal_mol": [{"product": "FC(F)(F)c1ccc(C2CP2)cc1", "barrier": 45.7, "reaction_energy": -2.2, "error": 2.2}, {"product": "FC(F)(F)C1=CC/C(=C/C=P)C=C1", "barrier": 77.0, "reaction_energy": 25.6, "error": 0.9, "type": "[1,5] hydrogen shift"}]}

---

{"reactant": "CC(C)(C)/C=C/P", "reactions_kcal_mol": [{"product": "CC(C)(C)C1CP1", "barrier": 51.3, "reaction_energy": -4.2, "error": 2.1}, {"product": "CC(C)(C)CC=P", "barrier": 59.8, "reaction_energy": -0.9, "error": 0.5, "type": "[1,3] hydrogen shift"}, {"product": "CC1(C)CC1CP", "barrier": 85.3, "reaction_energy": 6.7, "error": 2.1}]}

---

{"reactant": "C=CC/C=C/P", "reactions_kcal_mol": [{"product": "C[C@H]1C[C@H]1C=P", "barrier": 42.4, "reaction_energy": 2.4, "error": 0.4}, {"product": "C=C[C@H]1C[C@H]1P", "barrier": 63.6, "reaction_energy": 5.0, "error": 0.4}, {"product": "C#CP.C=CC", "barrier": 64.7, "reaction_energy": 33.2, "error": 0.4, "type": "loss of propene"}, {"product": "C=CCCC=P", "barrier": 68.2, "reaction_energy": -0.4, "error": 0.4, "type": "[1,3] hydrogen shift"}, {"product": "C#C.C=CCP", "barrier": 72.6, "reaction_energy": 38.8, "error": 0.5, "type": "loss of acetylene"}, {"product": "CC1C/C1=C\\P", "barrier": 79.9, "reaction_energy": 13.9, "error": 0.4}]}

---

{"reactant": "OC/C=C/P", "reactions_kcal_mol": [{"product": "OCC1CP1", "barrier": 51.2, "reaction_energy": -4.8, "error": 2.0}, {"product": "PCC1CO1", "barrier": 71.1, "reaction_energy": 9.7, "error": 0.3}, {"product": "O/C=C\\C=P.[H][H]", "barrier": 72.1, "reaction_energy": 24.6, "error": 0.4, "type": "loss of hydrogen"}, {"product": "C=CC=P.O", "barrier": 73.1, "reaction_energy": 6.4, "error": 0.3, "type": "loss of water"}, {"product": "C=C=CP.O", "barrier": 80.9, "reaction_energy": 21.1, "error": 0.4, "type": "loss of water"}]}

---

{"reactant": "F/C=C/P", "reactions_kcal_mol": [{"product": "FC1CP1", "barrier": 52.9, "reaction_energy": -0.1, "error": 2.0}, {"product": "FCC=P", "barrier": 63.0, "reaction_energy": 0.3, "error": 0.3, "type": "[1,3] hydrogen shift"}, {"product": "C#CP.F", "barrier": 72.4, "reaction_energy": 21.8, "error": 0.3, "type": "loss of hydrogen fluoride"}]}

---

{"reactant": "C#C/C=C\\P", "reactions_kcal_mol": [{"product": "C=C=CC=P", "barrier": 32.4, "reaction_energy": -3.8, "error": 0.4, "type": "[1,5] hydrogen shift"}, {"product": "C#CC1CP1", "barrier": 44.7, "reaction_energy": -1.7, "error": 2.0}]}

---

{"reactant": "P/C=C/Br", "reactions_kcal_mol": [{"product": "BrC1CP1", "barrier": 50.0, "reaction_energy": -2.6, "error": 2.0}, {"product": "P=CCBr", "barrier": 62.6, "reaction_energy": -2.2, "error": 0.3, "type": "[1,3] hydrogen shift"}, {"product": "Br.C#CP", "barrier": 69.1, "reaction_energy": 28.4, "error": 0.4, "type": "loss of hydrogen bromide"}]}

---

{"reactant": "P/C=C/C1CCC1", "reactions_kcal_mol": [{"product": "C1CC(C2CP2)C1", "barrier": 52.3, "reaction_energy": -4.2, "error": 2.1}, {"product": "CCC/C=C/C=P", "barrier": 66.6, "reaction_energy": -10.9, "error": 2.1}, {"product": "P=CCC1CCC1", "barrier": 68.0, "reaction_energy": -0.4, "error": 0.5, "type": "[1,3] hydrogen shift"}, {"product": "C=C(/C=C/P)CC", "barrier": 79.6, "reaction_energy": -9.2, "error": 2.1}]}

---

{"reactant": "N#CC/C=C/P", "reactions_kcal_mol": [{"product": "N#CCC1CP1", "barrier": 52.0, "reaction_energy": -3.9, "error": 2.0}, {"product": "N#CCCC=P", "barrier": 68.8, "reaction_energy": -1.1, "error": 0.4, "type": "[1,3] hydrogen shift"}, {"product": "C#N.C=CC=P", "barrier": 73.9, "reaction_energy": 24.6, "error": 0.5, "type": "loss of hydrogen cyanide"}, {"product": "PC1C=CC=N1", "barrier": 76.6, "reaction_energy": -0.8, "error": 2.1}, {"product": "C#CP.C=C=N", "barrier": 78.7, "reaction_energy": 59.4, "error": 0.4}, {"product": "N=C1CC=C1P", "barrier": 101.4, "reaction_energy": 21.3, "error": 0.5}]}

---

{"reactant": "OC/C=C\\P", "reactions_kcal_mol": [{"product": "C=CC=P.O", "barrier": 52.3, "reaction_energy": 5.1, "error": 0.4, "type": "loss of water"}]}

---

{"reactant": "[SiH3]/C=C\\P", "reactions_kcal_mol": [{"product": "[SiH3]C1CP1", "barrier": 47.2, "reaction_energy": -8.2, "error": 2.0}, {"product": "[H][H].[SiH2]=CC=P", "barrier": 51.3, "reaction_energy": 44.5, "error": 0.3, "type": "loss of hydrogen"}, {"product": "[SiH3]CC=P", "barrier": 55.4, "reaction_energy": -3.7, "error": 0.3, "type": "[1,3] hydrogen shift"}, {"product": "C1=CP[SiH2]1.[H][H]", "barrier": 66.7, "reaction_energy": 16.8, "error": 0.3, "type": "loss of hydrogen"}]}

---

{"reactant": "COC/C=C\\P", "reactions_kcal_mol": [{"product": "C=CC=P.CO", "barrier": 44.6, "reaction_energy": 9.7, "error": 0.5, "type": "loss of methanol"}, {"product": "C=CCP.C=O", "barrier": 49.8, "reaction_energy": 8.0, "error": 0.4, "type": "loss of formaldehyde"}]}